Computed reactions and barriers (electronic energies, gas phase; products apart; ±3 kJ/mol)

C=C([SiH3])[C:3](C)(C#[C:4]Cl)[N:2]=[CH2:1]>>C=C([SiH3])[C:3](C)=C=[CH:4]Cl.[CH:1]#[N:2]
broken C1–H5, N2–C3; formed C4–H5
barrier 169 kJ/mol, ΔE = -34 kJ/mol

C[C:3](C#CCl)(C([SiH3])=[CH2:4])[N:2]=[CH2:1]>>C/[C:3](C#CCl)=C(/[SiH3])[CH3:4].[CH:1]#[N:2]
broken C1–H5, N2–C3; formed C4–H5
barrier 179 kJ/mol, ΔE = -6 kJ/mol

C=NC(C)(C(=C)[SiH3:3])[C:1]#[C:2]Cl>>C=NC1(C)C(=C)[SiH2:3]/[C:1]1=[CH:2]\Cl
broken Si3–H4; formed C1–Si3, C2–H4
barrier 222 kJ/mol, ΔE = -102 kJ/mol

C=N[C:1](C)(C#[C:2]Cl)[C:3]([SiH3])=[CH2:4]>>C=N[C:1](C)=C=[CH:2]Cl.[SiH3][C:3]#[CH:4]
broken C1–C3, C4–H5; formed C2–H5
barrier 252 kJ/mol, ΔE = +95 kJ/mol

C=N[C:1](C(=C)[SiH3])([CH3:2])[C:3]#[C:4]Cl>>C=N[C:1]1(C(=C)[SiH3])[C:3]([CH3:2])=[C:4]1Cl
broken C1–C2; formed C1–C4, C2–C3
barrier 276 kJ/mol, ΔE = +19 kJ/mol